Calculated barriers for different R in [R]c1ccc[nH]1 with formic acid (addition) (electronic energies, gas phase; relative to separate molecules; closed-shell steps only; lowest routes found; machine-learned potential, ±0.03 eV)

R = difluoromethyl: FC(F)c1ccc[nH]1.O=CO → O=C(O)C1(C(F)F)C=CCN1

R,barrier / eV,reaction energy / eV
hydroxymethyl,2.01,-0.04
ethyl,2.09,0.01
propargyl,2.17,-0.04
H,2.19,-0.02
4-fluorophenyl,2.22,0.16
aminomethyl,2.26,-0.06
difluoromethyl,2.31,0.00
methoxycarbonyl,2.43,0.34